Calculated relative energies of isomers, eV (gas phase, no zero-point energy; best shapes found; from a machine-learned potential)

isomer,energy
C=C1O[C@]2(N)CS[C@@]1(C)N2,0.00
C=C(SCC(=N)N)C(C)=O,0.20 ± 0.03
C=C(SC=C(N)N)C(C)=O,0.41 ± 0.03
C=C1OC(N)(N)CSC1=C,0.58 ± 0.03
C=C(O)C(=C)SCC(=N)N,0.72 ± 0.03

isomer,energy
CC(=O)C#CC=S,0.00
C=C(O)C#CC=S,0.34 ± 0.02
C=C(O)C1=CC1=S,0.51 ± 0.02
C=C1O/C1=C/C=S,0.93 ± 0.02
OC1=CC1=C=CS,2.03 ± 0.02

isomer,energy
C#C[C@H]1COC[C@H]1O,0.00
C#CCCOCC=O,0.46 ± 0.01
OC1C=C=CCOC1,0.62 ± 0.01
C#CCCO/C=C/O,0.80 ± 0.01

isomer,energy
Cc1nc(S)oc1C,0.00
C=C1NC(=S)OC1C,0.09 ± 0.02
CC(=O)C(C)N=C=S,0.15 ± 0.03
CC1=NC(=S)OC1C,0.16 ± 0.02
C/C(O)=C(\C)N=C=S,0.27 ± 0.03
C=C1N=C(S)OC1C,0.51 ± 0.02
C=C/C(C)=N\C(=O)S,0.53 ± 0.02